Calculated reactions, lowest barriers found (gas phase, electronic energies; relative to separate molecules; ±0.9 kcal/mol)

Start: C=C(CN)N1SS1.CC1=NCC1O
→ C[C@@](CN)(N1SS1)[C@@]1(C)N=C[C@@H]1O: ΔE = -23.7 kcal/mol; barrier 42.9 kcal/mol  (addition)
→ CC1=NC[C@H]1O[C@@](C)(CN)N1SS1: ΔE = -21.6 kcal/mol; barrier 47.9 kcal/mol  (addition)